Calculated reactions, lowest barriers found (gas phase, no zero-point energy; products apart; from a machine-learned potential)

C=C(CS)CC(O)OC

| product | barrier (eV) | reaction energy (eV) | kind |
|---|---|---|---|
| C=C(C)CS.COC=O | 1.97 ± 0.03 | 0.01 ± 0.03 |  |
| C=C(CS)CC=O.CO | 2.05 ± 0.03 | 0.69 ± 0.03 | loss of methanol |
| C=CCC(O)OC.C=S | 2.56 ± 0.09 | 1.23 ± 0.03 |  |
| C=C(/C=C/O)CS.CO | 3.00 ± 0.03 | 0.89 ± 0.03 | loss of methanol |

CCC(=N)C(C)CO

| product | barrier (eV) | reaction energy (eV) | kind |
|---|---|---|---|
| C/C=C(/N)CC.C=O | 1.80 ± 0.02 | 1.03 ± 0.02 | loss of formaldehyde |
| CC[C@@]1(N)OC[C@@H]1C | 2.60 ± 0.02 | 0.26 ± 0.02 |  |
| C=C(C)C(=N)CC.O | 2.99 ± 0.02 | 0.35 ± 0.02 | loss of water |
| C/C=C(/N)C(C)CO | 3.01 ± 0.02 | 0.16 ± 0.02 | [1,3] hydrogen shift |
| CC/C(N)=C(\C)CO | 3.96 ± 0.03 | 0.17 ± 0.02 | [1,3] hydrogen shift |
| C=O.CCC(=N)CC | 4.11 ± 0.02 | 0.82 ± 0.02 | loss of formaldehyde |
| CCC#N.CCCO | 4.32 ± 0.03 | 0.28 ± 0.02 |  |
| CC.CC(C#N)CO | 4.42 ± 0.02 | 0.23 ± 0.02 | loss of ethane |